Easiest reactions found, calculated (gas phase, electronic energies; relative to separate molecules; products apart, ions in contact; closed-shell steps only)

# C=CC(C)(C=C)C(=O)ONC
* C=CC(C)(C=C)C(=O)O.C=N, barrier 44 ± 1 kcal/mol   ΔE = -19 ± 1 kcal/mol
* C=C[C@@]1(C)C(=O)ON(C)[C@@H]1C, barrier 54 ± 1 kcal/mol   ΔE = -20 ± 1 kcal/mol
* C=CC(C)(C=C)C1(O)ON1C, barrier 69 ± 1 kcal/mol   ΔE = 20 ± 1 kcal/mol

# CC#C/N=C\C(C)C
* CC=C=N[C@@H]1C[C@@H]1C, barrier 70 ± 2 kcal/mol   ΔE = 2 ± 1 kcal/mol
* CC1=C=NCC(C)C1, barrier 80 ± 2 kcal/mol   ΔE = 5 ± 1 kcal/mol

# CC#COC1CCN(O)C1
* CC=C=O.ON1CC=CC1, barrier 35 ± 1 kcal/mol   ΔE = -10 ± 1 kcal/mol
* CC=C=O.ON1C=CCC1, barrier 38 ± 1 kcal/mol   ΔE = -13 ± 1 kcal/mol

# C1=NC12CS2.CC1=NCCO1
* C[C@@]1([C@@H]2N[C@]23CS3)N=CCO1, barrier 30 ± 1 kcal/mol   ΔE = -28 ± 1 kcal/mol

# OO[SiH3-]Cl
* O[SiH2]O.[Cl-], barrier 22 ± 1 kcal/mol   ΔE = -111 ± 1 kcal/mol
* Cl[SiH2-]1OO1.[H][H], barrier 31 ± 1 kcal/mol   ΔE = -9 ± 1 kcal/mol

# NS[C@@]1(O)C[C@H]1CO
* NS.O=C1CC1CO, barrier 58 ± 1 kcal/mol   ΔE = 29 ± 1 kcal/mol
* C=C1CC1(O)SN.O, barrier 78 ± 1 kcal/mol   ΔE = 23 ± 1 kcal/mol
* NSC1=C(CO)C1.O, barrier 80 ± 1 kcal/mol   ΔE = 33 ± 1 kcal/mol
* NSC1=CC1CO.O, barrier 80 ± 1 kcal/mol   ΔE = 35 ± 1 kcal/mol

# CN(C)COC(Cl)CO
* CN(C)CO/C=C/O.Cl, barrier 42 ± 1 kcal/mol   ΔE = 26 ± 1 kcal/mol
* C=C(Cl)OCN(C)C.O, barrier 80 ± 1 kcal/mol   ΔE = 15 ± 1 kcal/mol
* CN(C)CO.O/C=C/Cl, barrier 85 ± 1 kcal/mol   ΔE = 22 ± 1 kcal/mol
* C=O.CN(C)COCCl, barrier 110 ± 1 kcal/mol   ΔE = 24 ± 1 kcal/mol

# C=CC(=O)CN.O=c1ccnno1
* NCC(=O)[C@@H]1C[C@@H]2C=NN1OC2=O, barrier 21 ± 1 kcal/mol   ΔE = -15 ± 1 kcal/mol
* C=CC(=O)CNC1CC(=O)ON=N1, barrier 42 ± 1 kcal/mol   ΔE = -17 ± 1 kcal/mol
* NCC(=O)CCc1cc(=O)onn1, barrier 83 ± 1 kcal/mol   ΔE = -29 ± 1 kcal/mol

# C#C[C@@]1(PO)CCO[C@@H](O)C1
* C#CC(CC=O)(CCO)PO, barrier 47 ± 1 kcal/mol   ΔE = 10 ± 1 kcal/mol
* C=C1O[C@H]2C[C@]1(PO)CCO2, barrier 69 ± 1 kcal/mol   ΔE = -25 ± 1 kcal/mol
* C#CC(C=C)(CC(O)O)PO, barrier 84 ± 1 kcal/mol   ΔE = 11 ± 1 kcal/mol
* C#CC(C)(CCOC=O)PO, barrier 86 ± 1 kcal/mol   ΔE = -4 ± 1 kcal/mol

# CN[C@@]1(N=O)C[C@]1(S)C(C)=S
* CN/C(CC(=[SH+])C(C)=S)=N/[O-], barrier 6 ± 1 kcal/mol   ΔE = -8 ± 2 kcal/mol

# C1CONSC1.C=C1[C@@H](C)[C@@H]1N
* C=C[C@@H](N)[C@H](C)[C@@H]1CCSNO1, barrier 63 ± 2 kcal/mol   ΔE = -43 ± 1 kcal/mol
* C[C@H]1[C@H](N)[C@H]1C[C@@H]1CCSNO1, barrier 89 ± 1 kcal/mol   ΔE = -35 ± 1 kcal/mol

# C/C=C\P.C=C(Br)CNN
* CC(CP)C/C(Br)=C/NN, barrier 33 ± 1 kcal/mol   ΔE = -29 ± 1 kcal/mol
* C=C[C@@H](P)C[C@H](Br)CNN, barrier 38 ± 1 kcal/mol   ΔE = -23 ± 1 kcal/mol
* C=C[C@@H](P)[C@](C)(Br)CNN, barrier 40 ± 1 kcal/mol   ΔE = -23 ± 1 kcal/mol